Calculated reaction energies (electronic energies, gas phase; products apart; machine-learned potential, ±0.6 kcal/mol)

reaction, reaction energy (kcal/mol)
C=C1O[C@@H](N)[C@@]1(N)S >> CC(=O)C(N)(S)C=N  -17.1
C=C1O[C@@H](N)[C@@]1(N)S >> C=C=O.N/C=C(/N)S  11.7
C=C1O[C@@H](N)[C@@]1(N)S >> N[C@@H]1CC(=O)[C@]1(N)S  -9.4
C=C1O[C@@H](N)[C@@]1(N)S >> C=C1O[C@@H](N)[C@@]1([NH3+])[S-]  21.7
C=C1O[C@@H](N)[C@@]1(N)S >> CC(=O)C(N)([S-])C=[NH2+]  -2.9
C=C1O[C@@H](N)[C@@]1(N)S >> C=C(O[CH-][NH3+])C(N)=S  44.1
C=C1O[C@@H](N)[C@@]1(N)S >> CC(=O)[C@@]1(S)N[C@@H]1N  -5.6
C=C1O[C@@H](N)[C@@]1(N)S >> C/C(OC=N)=C(/N)S  -7.9
C[Si@@H]1C[C@H](O)N1Cl >> C[SiH](CC=O)NCl  -9.7